Loss of propene: 9 computed examples (gas phase, no zero-point energy; closed-shell steps only; from a machine-learned potential)

(barrier; kcal/mol)
C=CC/C=C/C(=C)F | C#CC(=C)F.C=CC | 72.0 ± 0.6
CC(C)N(O)C1=[S+][BH2-]1 | C=CC.O/N=C1\[BH2-][SH+]1 | 58.2 ± 0.6
C=C(C)C(O)OC[SiH3] | C=CC.O=COC[SiH3] | 80.1 ± 0.6
C=C(C)ONCC=O | C=CC.O=CCN=O | 71.1 ± 0.6
CCCC(C)/C(F)=C/[SiH3] | C/C=C(\F)C[SiH3].C=CC | 59.7 ± 0.7
C=CCNCC(C)CC | C=CC.CCC(C)C=N | 46.8 ± 0.6
CCCO/C=C(/C)S | C=CC.CC(S)C=O | 47.6 ± 0.6
CC(C)C(C)O[SiH3] | C=CC.CCO[SiH3] | 89.4 ± 2.1
C/C=C(\CCCC)SC | C=C(CC)SC.C=CC | 58.9 ± 0.6